Retro-[4+2] cycloaddition: 12 computed examples (electronic energies, gas phase; products apart; closed-shell steps only; ±3 kJ/mol)

barrier, reaction energy in kJ/mol
C1=C2CCOC=1SCO2 | C=O.S=C1C#CCCO1 | 46 | -86
C1=C2CCOC=1SCO2 | C=C1C#CSCO1.C=O | 82 | -68
CC1=C(CF)CNNS1 | C=C(CF)C(C)=S.N=N | 127 | 92
C[C@@]12C=C1[C@](N)(CO)CO2 | C=O.CC1=CC/1=C(/N)CO | 129 | 77
COC1=C[C@@H]2C[C@@]1(F)O[C@H]2C | CC=O.COC1=C(F)CC=C1 | 170 | 82
C[C@@H]1ON=C[C@@](O)(CCl)O1 | CC=O.O=N/C=C(/O)CCl | 192 | 135
CNC1=CCCCO1 | C=C.C=CC(=O)NC | 200 | 61
CCC1OCCC(F)=C1C | C=C(F)/C(C)=C/CC.C=O | 216 | 135
CC1CCN=C=C1Cl | C=CC.C=NC#CCl | 224 | 138
C[C@@H]1CC=CO[C@]1(Cl)CO | C/C=C(/Cl)CO.C=CC=O | 225 | 144
FC1CCCN=N1 | C=C.C=N/N=C/F | 257 | 136
CC/N=C1\C=CCCO1 | C=CC=C=NCC.C=O | 276 | 188